Calculated reaction energies (gas phase, electronic energies; reactants and products apart; closed-shell steps only)

Start: C/C(F)=C/N1CO1

| product | reaction energy (kJ/mol) | kind |
|---|---|---|
| C=C(F)/C=N/CO | -190 ± 2 |  |

Start: CN1CNOC1.CPC(O)(O)S

| product | reaction energy (kJ/mol) | kind |
|---|---|---|
| CPC(O)(O)SNCN(C)CO | -184 ± 4 |  |

Start: C/C=C(\CCC)C(O)CC

| product | reaction energy (kJ/mol) | kind |
|---|---|---|
| C=CC(=C)C(O)CC.CC | 85 ± 2 | loss of ethane |
| C/C=C(/C=O)CCC.CC | 29 ± 2 | loss of ethane |